Calculated reactions, lowest barriers found (electronic energies, gas phase; relative to separate molecules; ±0.05 eV)

Start: O=C=Cc1ccc(C(F)(F)F)cc1.[N-]=[N+]=N
→ O=C1NN=NC1c1ccc(C(F)(F)F)cc1: ΔE = -1.55 eV, activation energy 0.99 eV  ([3+2] cycloaddition)
→ O=C=CC1=C[C@H]2N=NN[C@@]2(C(F)(F)F)C=C1: ΔE = 0.38 eV, activation energy 1.56 eV  ([3+2] cycloaddition)
→ O=C=C[C@]12C=CC(C(F)(F)F)=C[C@H]1NN=N2: ΔE = 0.52 eV, activation energy 1.67 eV  ([3+2] cycloaddition)
→ O=C=C[C@]12C=CC(C(F)(F)F)=C[C@H]1N=NN2: ΔE = 0.53 eV, activation energy 1.69 eV  ([3+2] cycloaddition)